Computed activation energies (gas phase, no zero-point energy; relative to separate molecules; closed-shell steps only; machine-learned potential)

{"reactant": "C=C(N)C1=NCCC1", "reactions_kcal_mol": [{"product": "CC(=N)C1=NCCC1", "barrier": 69.6, "error": 0.6, "type": "[1,3] hydrogen shift"}, {"product": "CC(=[NH2+])C1=CCC[N-]1", "barrier": 79.8, "error": 2.2, "type": "[1,4] hydrogen shift"}, {"product": "C/C(N)=C1/CCC=N1", "barrier": 83.3, "error": 0.6, "type": "[1,5] hydrogen shift"}, {"product": "C=C(N)C(=C)/N=C\\C", "barrier": 95.0, "error": 0.6}, {"product": "C1=NCCC1.C=C=N", "barrier": 118.4, "error": 0.6}]}

---

{"reactant": "O/C=C(\\S)CO.ON[C@H]1C[C@@H]1Br", "reactions_kcal_mol": [{"product": "OC[C@H](S)[C@@H](O)ON[C@H]1C[C@@H]1Br", "barrier": 55.3, "error": 0.8, "type": "addition"}, {"product": "OCC(S)(CO)N(O)[C@H]1C[C@@H]1Br", "barrier": 80.8, "error": 0.9, "type": "addition"}]}

---

{"reactant": "C/C=N\\C#CBr.CCC#CC#N", "reactions_kcal_mol": [{"product": "CCC1=C(C#N)C(C)N=C=C1Br", "barrier": 25.1, "error": 0.8, "type": "[4+2] cycloaddition"}]}

---

{"reactant": "C=C[C@H](C=O)[C@@H](O)CF", "reactions_kcal_mol": [{"product": "C=C/C=C/O.O=CCF", "barrier": 37.2, "error": 0.6}, {"product": "C=C/C=C\\O.O=CCF", "barrier": 38.0, "error": 0.6}, {"product": "C/C=C/C=O.O=CCF", "barrier": 42.9, "error": 0.6}, {"product": "C=C[C@@H]1[C@@H](O)O[C@H]1CF", "barrier": 54.3, "error": 0.7}, {"product": "C/C=C/C=O.O/C=C\\F", "barrier": 60.5, "error": 0.6}, {"product": "C=CC(C=O)C(=C)O.F", "barrier": 69.6, "error": 0.6, "type": "loss of hydrogen fluoride"}, {"product": "C[C@@H]1O[C@@H](CF)[C@H]1C=O", "barrier": 72.0, "error": 0.6}, {"product": "C=C/C(=C\\O)C(O)CF", "barrier": 73.8, "error": 0.6, "type": "[1,3] hydrogen shift"}]}

---

{"reactant": "CC[C@]1(C=O)BCC[C@@H]1S", "reactions_kcal_mol": [{"product": "CC/C(BCCC=S)=C/O", "barrier": 51.2, "error": 0.7}, {"product": "CCC(C=O)[BH-]1CCC=[S+]1", "barrier": 72.3, "error": 0.8}, {"product": "CCBC(C=O)(C=S)CC", "barrier": 75.8, "error": 0.7}]}

---

{"reactant": "C[C@](O)(C=O)[C@](O)(F)Br", "reactions_kcal_mol": [{"product": "Br.CC(O)(C=O)C(=O)F", "barrier": 31.5, "error": 0.7, "type": "loss of hydrogen bromide"}, {"product": "CC(O)(C=O)C(=O)Br.F", "barrier": 45.6, "error": 0.6, "type": "loss of hydrogen fluoride"}, {"product": "C[C@]1([C@](O)(F)Br)O[C@H]1O", "barrier": 50.8, "error": 0.7}, {"product": "CC(Br)(C=O)C(O)(O)F", "barrier": 56.5, "error": 0.6}]}